Calculated reaction energies (gas phase, no zero-point energy; reactants and products apart; closed-shell steps only)

Start: CC1(OC(F)(F)F)OCCO1
  CC1(F)OCCO1.O=C(F)F   reaction energy +5.6 ± 0.8 kcal/mol
  C=C1OCCO1.OC(F)(F)F   reaction energy +22.3 ± 0.8 kcal/mol
  CC(=O)OCCOC(F)(F)F   reaction energy -9.8 ± 0.8 kcal/mol
  FC(F)(F)OCC1OCCO1   reaction energy +13.7 ± 0.8 kcal/mol
  CC(=O)OC(F)(F)F.CC=O   reaction energy +2.0 ± 0.8 kcal/mol

Start: CNC(=O)[C@@H]1C[C@H]1N
  C[NH+]1C([O-])=CCC1N   reaction energy +17.0 ± 0.6 kcal/mol
  C/N=C1/CCC(N)O1   reaction energy -5.6 ± 0.6 kcal/mol
  CNC(=O)CCC=N   reaction energy -8.4 ± 0.6 kcal/mol
  CNC(=O)C(C)C=N   reaction energy -9.9 ± 0.6 kcal/mol

Start: C/C=C(\S)CS.S=C1C=NC1
  C[C@@H](C(=S)CS)[C@H]1NCC1=S   reaction energy -23.2 ± 0.8 kcal/mol

Start: C=C=NC1(C)CN1C
  C=C/N=C(/C)CN=C   reaction energy -17.7 ± 0.6 kcal/mol
  C=C/N=C(\C)CN=C   reaction energy -19.5 ± 0.6 kcal/mol
  C=C1CN1C.CC#N   reaction energy +3.9 ± 0.6 kcal/mol
  C/N=C(/C)CCC#N   reaction energy -44.0 ± 0.6 kcal/mol
  CC#N.CC1=CN1C   reaction energy +30.6 ± 0.6 kcal/mol
  C=C=NC(C)(C)N=C   reaction energy -16.9 ± 0.6 kcal/mol
  C=C=NC(=C)CNC   reaction energy -7.0 ± 0.6 kcal/mol
  C#C/N=C(\C)CNC   reaction energy -1.1 ± 0.6 kcal/mol

Start: CN1CCC(Cl)(Cl)C1Cl
  CN1CCC(Cl)=C1Cl.Cl   reaction energy +14.4 ± 0.7 kcal/mol
  C/N=C/C(Cl)(Cl)CCCl   reaction energy +7.9 ± 0.7 kcal/mol
  CCl.ClC1(Cl)C=NCC1   reaction energy +12.1 ± 0.6 kcal/mol
  CN1C[C@@H](Cl)[C@@H](Cl)[C@H]1Cl   reaction energy -2.1 ± 0.6 kcal/mol
  CN(C=C(Cl)Cl)CCCl   reaction energy +20.4 ± 0.7 kcal/mol

Start: C=COCC(F)CC
  C=C(F)CC.CC=O   reaction energy +4.3 ± 0.6 kcal/mol
  C=CO/C=C/CC.F   reaction energy +14.3 ± 0.6 kcal/mol
  C=COC/C=C/C.F   reaction energy +14.0 ± 0.6 kcal/mol
  C=C(F)CC.C=CO   reaction energy +13.6 ± 0.6 kcal/mol
  C#C.CCC(F)CO   reaction energy +32.4 ± 0.6 kcal/mol
  C[C@@H]1[C@H](F)CO[C@H]1C   reaction energy -18.0 ± 0.6 kcal/mol

Start: C=CC(=N)/C(=C/N)OC=O
  C=CC(=N)/C(O)=C/NC=O   reaction energy -7.0 ± 0.7 kcal/mol
  C=C/C(N)=C(\C=N)OC=O   reaction energy -0.3 ± 0.7 kcal/mol
  C=CC(=N)/C=C/N.O=C=O   reaction energy -19.8 ± 0.7 kcal/mol
  CC=C=N.NC#COC=O   reaction energy +67.4 ± 0.7 kcal/mol
  C=CC#N.N/C=C\OC=O   reaction energy +10.4 ± 0.7 kcal/mol

Start: CC[C@@]12C[C@@H](CO1)S[C@@H]2Br
  CCC1=C(Br)SC(CO)C1   reaction energy +6.8 ± 0.7 kcal/mol
  C/C=C1\C[C@@H](CO)S[C@@H]1Br   reaction energy +7.4 ± 0.7 kcal/mol
  CC[C@@]1([C@H](S)Br)CC=CO1   reaction energy +13.7 ± 0.7 kcal/mol
  CC[C@@]1([C@H](S)Br)C=CCO1   reaction energy +17.9 ± 0.7 kcal/mol
  C/C=C1\CC(SCBr)CO1   reaction energy +17.1 ± 0.7 kcal/mol
  CC[C@@H]1C[C@@H](C=O)S[C@@H]1Br   reaction energy -2.0 ± 0.7 kcal/mol

Start: C=C(C)/C=N/CSS
  C=C(C)C1NCSS1   reaction energy -7.2 ± 0.6 kcal/mol
  C=C(C)/C=N/C=S.S   reaction energy +18.2 ± 0.6 kcal/mol
  CC(C)=C/N=C/SS   reaction energy -1.8 ± 0.6 kcal/mol

Start: COC1(C)OCCO1
  C=C(OC)OCCO   reaction energy +20.3 ± 0.3 kcal/mol
  C=C1OCCO1.CO   reaction energy +26.8 ± 0.3 kcal/mol
  C=O.CC1OCCO1   reaction energy +22.6 ± 0.3 kcal/mol
  [CH2-]/[O+]=C(\C)OCCO   reaction energy +70.8 ± 0.3 kcal/mol
  COCCOC(C)=O   reaction energy -6.9 ± 0.3 kcal/mol
  COC(C)OCC=O   reaction energy +12.4 ± 0.3 kcal/mol
  CC=O.COC(C)=O   reaction energy -5.3 ± 0.3 kcal/mol
  C=COC(C)(O)OC   reaction energy +7.3 ± 0.3 kcal/mol
  COCC1OCCO1   reaction energy +16.6 ± 0.3 kcal/mol

Start: C[C@@H]1C[C@H]1[CH+]CO
  [CH2+][C@@H]1[C@@H](C)[C@H]1CO   reaction energy +8.1 ± 0.3 kcal/mol
  CC[CH+]/C=C/CO   reaction energy -3.0 ± 0.3 kcal/mol
  C[C@]12C[C@@H]1[C@@H]2C[OH2+]   reaction energy +30.5 ± 0.3 kcal/mol

Start: CC/C(F)=N\C.NOC1=CNC1
  C=N[C@@](F)(CC)[C@@H]1NC[C@H]1ON   reaction energy -27.7 ± 0.8 kcal/mol